Calculated reactions (electronic energies, gas phase; products apart; from a machine-learned potential, ±0.7 kcal/mol)

reactant: CC[B-]1(C=[C:1]=C(F)[PH2:2])C[NH2+]1
product: CC[B-]1(/C=[CH:1]\C(F)=[PH:2])C[NH2+]1
bonds: broken P2-H3; formed C1-H3
barrier: 44.3 kcal/mol
reaction energy: -14.5 kcal/mol

reactant: CC[B-:1]1([CH:2]=[C:3]=C(F)P)[CH2:4][NH2+:5]1
product: CC[B:1]1[CH:2](/[CH:3]=C(/F)P)[CH2:4][NH:5]1
bonds: broken B1-C4, N5-H6; formed C2-C4, C3-H6
barrier: 45.2 kcal/mol
reaction energy: -33.2 kcal/mol

reactant: CC[B-:1]1(C=C=C(F)P)[CH2:2][NH2+:3]1
product: CC[B:1](C=C=C(F)P)[NH:3][CH3:2]
bonds: broken B1-C2, N3-H4; formed C2-H4
barrier: 56.2 kcal/mol
reaction energy: -26.8 kcal/mol

reactant: CC[B-]1(C=C=[C:1]([F:2])[PH2:3])C[NH2+]1
product: CC[B-]1(C=C=[C:1]=[PH:3])C[NH2+]1.[FH:2]
bonds: broken C1-F2, P3-H4; formed F2-H4
barrier: 56.7 kcal/mol
reaction energy: 6.5 kcal/mol

reactant: CC[B-:1]1([CH:2]=C=C(F)P)[CH2:3][NH2+:4]1
product: CC[B:1]([CH2:3][CH:2]=C=C(F)P)[NH2:4]
bonds: broken B1-C2, C3-N4; formed C2-C3
barrier: 57.6 kcal/mol
reaction energy: -30.0 kcal/mol